Computed reactions, easiest found (gas phase, no zero-point energy; reactants and products apart; closed-shell steps only; machine-learned potential)

C/N=C(\O)C12[CH-][S+]1O2.O=C(O)c1conn1

| product | barrier (eV) | reaction energy (eV) |
|---|---|---|
| CN1[C-](O)[C@]23O[S+]2[C@@H]3[C@]2(C(=O)O)N=NO[C@H]12 | 1.19 ± 0.05 | 0.08 ± 0.05 |
| C=N[C@](O)(C12[CH-][S+]1O2)[C@@]1(C(=O)O)CON=N1 | 1.92 ± 0.05 | 0.26 ± 0.05 |
| C=N[C@](O)([C@H]1ON=N[C@@H]1C(=O)O)[C@@]12[CH-][S+]1O2 | 2.09 ± 0.05 | 0.14 ± 0.05 |

CC[C@H](N)[C@H]1CON1

| product | barrier (eV) | reaction energy (eV) |
|---|---|---|
| C=O.CCC(N)C=N | 1.67 ± 0.09 | -1.21 ± 0.02 |
| C/C=C/C1CON1.N | 3.38 ± 0.02 | 0.65 ± 0.02 |

C=N[SiH](C)CON

| product | barrier (eV) | reaction energy (eV) |
|---|---|---|
| C=N[SiH](C)C=O.N | 2.87 ± 0.02 | -1.16 ± 0.02 |
| C=N[Si](=C)C.NO | 3.35 ± 0.02 | 1.36 ± 0.02 |

C[C@]1(N2CC2)NO[C@H]1O

| product | barrier (eV) | reaction energy (eV) |
|---|---|---|
| CC(=N)N1CC1.O=CO | 1.75 ± 0.09 | -2.03 ± 0.03 |
| CC(C=O)(NO)N1CC1 | 1.78 ± 0.03 | -0.17 ± 0.03 |
| C[C-](NOC=O)[NH+]1CC1 | 2.13 ± 0.03 | 2.01 ± 0.03 |
| CC1(C=O)NCCON1 | 2.86 ± 0.03 | -1.29 ± 0.03 |